Calculated start, saddle point and product (gas phase, no zero-point energy; ±0.02 eV)

C=CC[SiH](O)C(=C)F → C=C(F)[SiH]=O.C=CC (loss of propene)

Start (Å)
C 0.77 -0.51 2.45
C 0.83 0.29 1.37
C 1.52 -0.07 0.09
Si 0.25 -0.64 -1.15
O -0.70 -1.80 -0.50
C -0.82 0.83 -1.60
C -2.13 0.95 -1.50
F -0.10 1.90 -2.07
H 0.22 -0.21 3.33
H 1.28 -1.46 2.47
H 0.31 1.24 1.39
H 2.06 0.78 -0.32
H 2.24 -0.88 0.25
H 0.86 -1.19 -2.37
H -0.84 -1.73 0.45
H -2.70 0.11 -1.13
H -2.65 1.86 -1.77

Saddle point (Å), 1.72 eV above the start
C 0.41 -0.91 2.06
C 0.83 0.22 1.29
C 1.62 0.10 0.15
Si 0.12 -0.71 -1.09
O -0.68 -1.73 -0.24
C -0.80 0.83 -1.63
C -2.09 1.08 -1.44
F -0.03 1.77 -2.26
H -0.17 -0.69 2.94
H 1.15 -1.69 2.19
H 0.29 1.15 1.42
H 1.92 1.00 -0.37
H 2.32 -0.73 0.11
H 1.02 -1.15 -2.17
H -0.29 -1.38 1.17
H -2.68 0.33 -0.94
H -2.55 2.00 -1.77

Product (Å), 1.45 eV from the start
C 0.47 -0.95 2.09
C 0.74 0.15 1.14
C 1.73 0.15 0.22
Si -0.07 -0.81 -1.20
O -0.89 -1.89 -0.51
C -0.83 0.84 -1.61
C -2.12 1.13 -1.52
F 0.04 1.80 -2.06
H 0.30 -0.55 3.09
H 1.28 -1.67 2.11
H 0.06 1.00 1.15
H 1.89 1.00 -0.43
H 2.45 -0.66 0.19
H 1.09 -1.05 -2.08
H -0.44 -1.47 1.77
H -2.78 0.36 -1.16
H -2.51 2.10 -1.79

Changing bonds at start, saddle and product (Å; atoms numbered as listed): C3–Si4 1.87, 2.10, 2.49; O5–H15 0.96, 1.50, 2.36; C1–H15 2.84, 1.22, 1.09